Computed reactions and their energies (electronic energies, gas phase; relative to separate molecules; products apart, ions in contact; from a machine-learned potential, ±0.6 kcal/mol)

Reactant: C=P(C)(C)C.CC(C)(C)C#N
Product: C=P(C)(C)CC(=N)C(C)(C)C
Reaction energy: -4.7 kcal/mol

Reactant: C=P(C)(C)C.CC(C)(C)C#N
Product: CC1(C)N=C1CP(C)(C)(C)C
Reaction energy: 35.0 kcal/mol

Reactant: CCO.N#CCN
Product: CCOC(=N)CN
Reaction energy: -14.8 kcal/mol

Reactant: CCO.N#CCN
Product: CC[O-].[NH+]#CCN
Reaction energy: 67.6 kcal/mol

Reactant: CCO.N#CCN
Product: CCNCC#N.O
Reaction energy: -7.0 kcal/mol

Reactant: CCO.N#CCN
Product: CCON[C]CN
Reaction energy: 66.8 kcal/mol

Reactant: CCO.N#CCN
Product: CC/N=C(\O)CN
Reaction energy: -17.1 kcal/mol

Reactant: CCO.N#CCN
Product: N=C(CN)CCO
Reaction energy: -8.2 kcal/mol

Reactant: CCO.N#CCN
Product: CC(O)C(=N)CN
Reaction energy: -11.3 kcal/mol

Reactant: CCCC/C(S)=C\Cl
Product: CCCCC(=S)CCl
Reaction energy: -1.8 kcal/mol

Reactant: CCCC/C(S)=C\Cl
Product: CCCC[C@H]1S[C@H]1Cl
Reaction energy: -0.1 kcal/mol

Reactant: CCCC/C(S)=C\Cl
Product: CCCC/C(Cl)=C\S
Reaction energy: -0.4 kcal/mol

Reactant: CCCC/C(S)=C\Cl
Product: CCCC.S=C=CCl
Reaction energy: 31.0 kcal/mol

Reactant: CCCC/C(S)=C\Cl
Product: CCCC=C=CCl.S
Reaction energy: 35.4 kcal/mol

Reactant: CCCC/C(S)=C\Cl
Product: SC1(CCl)CCCC1
Reaction energy: -15.8 kcal/mol

Reactant: C[C-]1[S+]2N(C)C12Br.O=CC1C=C1S
Product: C[C-]1[S+]2N(C)C12Br.O=CCC=C=S
Reaction energy: -25.1 kcal/mol

Reactant: C[C-]1[S+]2N(C)C12Br.O=CC1C=C1S
Product: C[C@H]1SN(C)[C@]1(Br)[C@H]1C(=S)[C@@H]1C=O
Reaction energy: -37.8 kcal/mol

Reactant: C[C-]1[S+]2N(C)C12Br.O=CC1C=C1S
Product: C=C1SN(C)[C@]1(Br)OC[C@H]1C=C1S
Reaction energy: -4.8 kcal/mol

Reactant: C=CC(=C)C.CC#CC#N
Product: CC1=CCC(C)=C(C#N)C1
Reaction energy: -61.6 kcal/mol

Reactant: C=CC(=C)C.CC#CC#N
Product: C=C(C)C1CN=C=C=C1C
Reaction energy: 29.4 kcal/mol

Reactant: C=C=C/C(C=N)=C\Cl
Product: C=C=CC1=CNC1Cl
Reaction energy: 16.8 kcal/mol

Reactant: C=C=C/C(C=N)=C\Cl
Product: C#C/C=C(\C=N)CCl
Reaction energy: -1.0 kcal/mol